Lowest calculated barriers found (gas phase, no zero-point energy; products apart; closed-shell steps only; ±0.6 kcal/mol)

reaction, reaction energy, barrier (kcal/mol)
CCNOCC(C)CO -> CC(CO)CO.CC=N | -21 | 65
CCNOCC(C)CO -> C=C(C)CONCC.O | 13 | 75
CCNOCC(C)CO -> C=C.CC(CO)CON | 25 | 81
CCNOCC(C)CO -> CNCOCC(C)CO | -27 | 89
CCNOCC(C)CO -> C=O.CCCONCC | 21 | 95
NC1C(=O)N/C1=C\O -> N[C@@H]1[C@]2(C=O)N[C@]12O | 48 | 55
NC1C(=O)N/C1=C\O -> NC1C(O)=N/C1=C\O | 15 | 65
NC1C(=O)N/C1=C\O -> N=C(CO)C(N)=C=O | 6 | 88